Loss of isocyanic acid, calculated (gas phase, electronic energies; products apart; closed-shell steps only)

barrier, reaction energy in kcal/mol
N=C1ON=CC1N>>N=C=O.NC1C=N1  49.1 ± 2.1  +6.1 ± 0.5
N#COP1CS1>>C1=PS1.N=C=O  49.6 ± 0.4  +26.9 ± 0.4
CC(=N)CC(N)=O>>C=C(C)N.N=C=O  54.2 ± 0.5  +20.9 ± 0.5
C[C@@H]1C(=S)OC(=O)[C@H]1C(N)=O>>CC1C=C(O)OC1=S.N=C=O  64.2 ± 0.8  +39.3 ± 0.8
N=C1ON=CC1N>>N=C=CN.N=C=O  64.5 ± 0.5  -3.8 ± 0.5
C/C(=C\F)C(N)=O>>C/C=C\F.N=C=O  76.3 ± 0.5  +17.9 ± 0.5
C/C(=[NH+]\[BH2-]O)C(N)=O>>C/C=[NH+]\[BH2-]O.N=C=O  87.4 ± 0.6  +17.7 ± 0.6
CC(=N)CC(N)=O>>CC(C)=N.N=C=O  87.9 ± 0.5  +17.1 ± 0.5
CCN(C)CC(N)=O>>CCN(C)C.N=C=O  92.4 ± 0.6  +18.6 ± 0.6
COS(=O)(=O)OCC(N)=O>>COS(=O)(=O)OC.N=C=O  95.3 ± 0.7  +15.6 ± 0.7